[2+2] cycloaddition, calculated (gas phase, electronic energies; relative to separate molecules)

barrier in kcal/mol
C/C=C(\Cl)CN.S=C1N=C=CO1 → C[C@H]1C2=NC(=S)O[C@H]2[C@]1(Cl)CN: -2.3 ± 2.2
C=C[C-]1[S+]2OC12C.FC1=C=NNC1 → CC12O[S+]1[C-]2[C@H]1C[C@]2(F)CNN=C12: 10.9 ± 0.9
CC(C)=C=C=O.ClC1=CNCN1 → CC1(C)C(=C=O)[C@H]2NCN[C@]21Cl: 16.6 ± 0.9
C=C=C=C1SS1.CC(C)=C=C=O → C=C=C1C(=C(C)C)C(=O)C12SS2: 23.7 ± 1.0